Lowest calculated barriers found (gas phase, no zero-point energy; products apart; closed-shell steps only; ±0.02 eV)

Reactant: CC1=NOCC1F
Product: Cc1ccon1.F
Barrier: 2.32 eV
Reaction energy: -0.41 eV

Reactant: CC1=NOCC1F
Product: C=C1NOCC1F
Barrier: 3.41 eV
Reaction energy: 0.82 eV

Reactant: CC1=NOCC1F
Product: C/C(F)=C(/C)N=O
Barrier: 3.55 eV
Reaction energy: 0.75 eV

Reactant: CC1=NOCC1F
Product: C=C(F)C(C)N=O
Barrier: 3.79 eV
Reaction energy: 1.19 eV

Reactant: CC1=NOCC1F
Product: C/N=C1/OCC1F
Barrier: 4.38 eV
Reaction energy: -0.18 eV